Isomers, calculated energies in kcal/mol (gas phase, electronic energies; best shapes found)

CC1(C)OC(=N)CC1F  0.0
CC1(C)ON=CCC1F  40.1 ± 0.6
C=C(C)C(F)C/C=N\O  52.7 ± 0.7
C=C(C)C(F)CCN=O  68.5 ± 0.6
CC1(C)ON[C]CC1F  74.0 ± 0.6

---

C=C1C(CC)=C(OC)C1C  0.0
CCC1=C(C)[C@@H](C)[C@]12CO2  4.1 ± 0.4
C=C=C(CC)/C(=C/C)OC  11.1 ± 0.4
C=C1[C@@H](C)[C@H](OC)C12CC2  12.2 ± 0.4
C=CC(C)C(=C=CC)OC  13.2 ± 0.4
C#CC(C)/C(=C/CC)OC  16.3 ± 0.4
C=C1[C@@H](C)/C(=[O+]/[CH2-])[C@@H]1CC  54.0 ± 0.4

---

CCOC(=S)OC(N)OCO  0.0
CCOC(=S)OCOC(N)O  0.1 ± 0.8
CCO[C@@]1(S)OCO[C@H](N)O1  5.8 ± 0.8

---

CCC(Cl)(CC)C(C)Cl  0.0
CCC(Cl)(CC)CCCl  2.2 ± 0.6
CC[C@@](C)(CCl)[C@H](C)Cl  2.5 ± 0.6

---

CC(C[SiH3])C1=NC(=O)OC1  0.0
C[C@@H]1C[SiH2][C@]1(CO)N=C=O  12.4 ± 0.7
C/C=C/[SiH2]/C(CO)=N\C=O  25.2 ± 0.7
C=CC[SiH2]/C(CO)=N\C=O  28.0 ± 0.7

---

N#C[SiH2]Cl  0.0
[C-]#[N+][SiH2]Cl  3.0 ± 0.3
Cl[SiH]1C=N1  30.1 ± 0.3
ClC1=N[SiH2]1  62.0 ± 0.3

---

C[C@@]12CC[C@@H](C1)[C@@H](O)C(Br)=N2  0.0
CC[C@@H]1C[C@@H](C)N=C(Br)C1=O  6.7 ± 0.8
CCC1CC(C)=NC(Br)=C1O  8.8 ± 0.8
CCC1=C(O)C(Br)=NC(C)C1  9.9 ± 0.8
C=C1C[C@@H](CC)[C@H](O)C(Br)=N1  14.8 ± 0.8
C[C@@H]1C[C@H]2CC[C@@]2(O)C(Br)=N1  16.1 ± 0.8
C[C@@H]1C[C@H]2[C@@H](C)[C@@]2(O)C(Br)=N1  23.8 ± 0.8
CC[C@@H]1[C@@H]2[C@H](C)N=C(Br)[C@@]21O  26.9 ± 0.8
C=C(C)/N=C(Br)\C(O)=C\CC  32.9 ± 0.8
CCCC/C(C)=N\C(Br)=C=O  37.7 ± 0.8

---

CC1=NCC[SiH2]C1C  0.0
C=C1NCC[SiH2]C1C  5.3 ± 0.6
C=N/C(C)=C(/C)[SiH2]C  17.9 ± 0.6
C=C/N=C(/C)C(C)[SiH3]  24.2 ± 0.6
CC1=[NH+]CC[SiH-]C1C  27.4 ± 0.6
C=N[C@@H](C)[C@H](C)[SiH]=C  43.1 ± 0.6

---

C[C@@]12CO[C@@H](C1)O[SiH2]2  0.0
C[C@@H]1C[C@H]2O[SiH2][C@@H]1O2  0.8 ± 0.6
CC1=COC(O[SiH3])C1  11.3 ± 0.6
C/C(=C/O[SiH3])CC=O  18.9 ± 0.6
C/C(C=O)=C/CO[SiH3]  21.8 ± 0.6
C[C@@]1(C=O)C[C@H]1O[SiH3]  25.7 ± 0.6
CC([SiH3])(C=O)CC=O  33.4 ± 0.6

---

C=CC(O)C=C=C=CBr  0.0
O[C@@H]1[C@@H]2C#C[C@@H](Br)C[C@H]12  14.4 ± 0.7
O[C@@H]1[C@H]2C#C[C@@H](Br)C[C@@H]12  15.1 ± 0.6